Isomers by computed energy, kJ/mol (electronic energies, gas phase; best shapes found; ±3 kJ/mol)

O=CC/C=C/[C@H]1C[C@@H]1CF  0
FC[C@H]1C[C@@H]1/C=C/[C@H]1CO1  86
C[C@@H](C=C=C[C@H]1CO1)CF  108